Isomers, calculated energies in kJ/mol (gas phase, no zero-point energy; best shapes found; ±3 kJ/mol)

isomer,energy
O[C@@H]1[C@@H](F)CN2CN12,0
O=CC(F)CN1CN1,22
O/C=C(/F)CN1CN1,49

---

isomer,energy
COC[C@@H](C)[Si@H](O)SC,0
COCC(C)([SiH2]O)SC,119
COCC(C)(O)[SiH2]SC,193
COCC(C)([OH2+])[SiH-]SC,409